Loss of propene, calculated (gas phase, no zero-point energy; products apart, ions in contact; closed-shell steps only; machine-learned potential)

reaction energy, barrier in kcal/mol
- C[C@H]1C[C@@H]1[CH+]CC(=O)O → C=CC.[OH+]=C1CC=CO1: 16.0 ± 0.4, 41.2 ± 0.4
- C=CCC(O)(CN)C(C)C → C=CC.CC(C)C(=O)CN: 10.5 ± 0.7, 46.1 ± 0.7
- C=NOPCN(CF)C(C)C → C=CC.C=NOPCNCF: 22.0 ± 0.8, 80.0 ± 0.8
- CC(C)C(C)(C)N=C=S → C=CC.CC(C)=NC=S: 40.9 ± 0.6, 69.3 ± 0.7
- CC1CB(O)SSN1 → C=CC.OB1NSS1: 21.6 ± 0.6, 53.0 ± 0.6
- CCCSC(=S)C#CC=O → C=CC.O=CC#CC(=S)S: 28.2 ± 0.7, 47.4 ± 0.7